Computed reactant, transition state and product (electronic energies, gas phase; machine-learned potential, ±0.03 eV)

C=C1C[C@H]2S[C@@]2(O)C1=C → C=C1CC(S)C(=O)C1=C

17
reactant, positions in Å
C 0.58 0.07 -2.23
C 0.07 -0.09 -1.00
C -0.84 -1.22 -0.57
C -0.71 -1.25 0.94
S 0.98 -1.58 1.56
C 0.00 -0.02 1.38
O -0.29 0.70 2.50
C 0.34 0.77 0.17
C 0.71 2.05 0.19
H 0.34 -0.62 -3.02
H 1.25 0.88 -2.45
H -0.58 -2.17 -1.04
H -1.87 -0.99 -0.83
H -1.50 -1.65 1.55
H -0.27 0.10 3.25
H 0.84 2.57 1.13
H 0.86 2.60 -0.73

17
transition state, 1.14 eV above the reactant
C 0.18 0.31 -2.30
C -0.03 -0.00 -1.02
C -0.50 -1.35 -0.49
C -0.59 -1.21 1.04
S 0.50 -2.24 2.08
C -0.02 0.12 1.32
O 0.26 0.50 2.50
C 0.22 0.90 0.12
C 0.55 2.20 0.16
H -0.01 -0.41 -3.09
H 0.54 1.28 -2.60
H 0.22 -2.13 -0.74
H -1.46 -1.62 -0.92
H -1.62 -1.25 1.39
H 0.30 -0.43 2.98
H 0.70 2.69 1.11
H 0.65 2.79 -0.74

17
product, -0.39 eV relative to the reactant
C -0.41 0.41 -2.26
C -0.09 0.08 -1.01
C -0.12 -1.32 -0.43
C -0.46 -1.11 1.04
S 0.17 -2.41 2.13
C 0.11 0.27 1.37
O 0.35 0.69 2.47
C 0.27 1.00 0.07
C 0.72 2.26 0.02
H -0.70 -0.34 -2.99
H -0.40 1.45 -2.59
H 0.88 -1.77 -0.51
H -0.82 -1.97 -0.95
H -1.55 -1.02 1.16
H 0.16 -1.64 3.23
H 0.94 2.78 0.94
H 0.88 2.77 -0.92

Changing bonds at start, saddle and product (Å; atoms numbered as listed): S5–C6 1.84, 2.53, 2.78; O7–H15 0.96, 1.05, 2.46; S5–H15 2.70, 2.03, 1.34


OC/C=C(\C1CC1)C1CO1 → O=C/C=C(\CCO)C1CC1

22
reactant, positions in Å
C 2.18 -0.11 -0.12
C 1.76 -0.90 -1.33
C 0.87 0.20 -0.81
C -0.41 -0.10 -0.12
C -1.17 0.84 0.46
C -0.85 -1.53 -0.09
C -0.68 -2.36 1.11
O -1.96 -1.85 0.73
C -0.83 2.29 0.50
O -1.51 3.05 -0.50
H 2.98 0.61 -0.23
H 2.12 -0.60 0.84
H 1.46 -1.92 -1.16
H 2.28 -0.72 -2.26
H 0.86 1.10 -1.40
H -2.10 0.53 0.92
H -0.85 -2.03 -1.05
H -0.56 -3.43 1.01
H -0.26 -1.90 1.99
H 0.23 2.45 0.31
H -1.05 2.69 1.49
H -2.44 2.83 -0.44

22
transition state, 2.28 eV above the reactant
C 2.23 0.10 -0.52
C 1.84 -0.69 -1.73
C 0.85 0.25 -1.10
C -0.32 -0.27 -0.34
C -0.99 0.58 0.58
C -0.76 -1.56 -0.44
C -1.58 -2.09 0.68
O -2.70 -2.70 0.43
C -0.38 1.80 1.19
O -1.06 2.99 0.81
H 2.92 0.93 -0.65
H 2.32 -0.43 0.41
H 1.68 -1.74 -1.60
H 2.25 -0.40 -2.68
H 0.67 1.18 -1.63
H -2.07 0.51 0.66
H -0.53 -2.21 -1.28
H -0.89 -2.59 1.40
H -1.76 -1.12 1.31
H 0.65 1.92 0.85
H -0.36 1.69 2.28
H -1.93 2.99 1.23

22
product, -1.08 eV relative to the reactant
C 1.72 0.36 -1.28
C 0.91 -0.24 -2.39
C 0.20 0.40 -1.23
C -0.49 -0.36 -0.17
C -1.10 0.49 0.92
C -0.52 -1.71 -0.16
C -1.10 -2.56 0.88
O -1.09 -3.77 0.82
C -0.07 1.17 1.81
O 0.62 2.24 1.18
H 2.23 1.29 -1.45
H 2.19 -0.33 -0.59
H 0.89 -1.32 -2.48
H 0.86 0.29 -3.33
H -0.22 1.38 -1.42
H -1.72 1.26 0.45
H -0.08 -2.27 -0.98
H -1.54 -2.06 1.76
H -1.76 -0.10 1.55
H 0.70 0.46 2.11
H -0.56 1.52 2.72
H 0.01 2.99 1.13

Bond lengths, start to saddle to product (Å; atoms in order): C6–O8 1.42, 2.41, 2.35; C7–H19 1.08, 1.17, 2.63; C5–H19 3.27, 2.00, 1.09